Calculated relative energies of isomers, kcal/mol (gas phase, electronic energies; best shapes found)

CCC1(S)C=NN(C)C1 < CCC(=S)/C=N\N(C)C < CCC1([S-])CN=[N+](C)C1 < CCC1(S)[C]NN(C)C1
0.0, 24.2 ± 0.6, 34.9 ± 0.6, 38.4 ± 0.6

CP(N)C=C=N < CP(N)C#CN < CP(=N)=C=CN < CP12=[C-]C1(N)[NH2+]2
0.0, 10.5 ± 0.4, 28.9 ± 0.4, 57.2 ± 0.5

C=C1C=C2C=CCC2O1 < C=C=C=C1C=CCC1O < C=CC#C/C=C\CC=O
0.0, 28.5 ± 0.4, 29.6 ± 0.4

CC(O)C(=O)S < CC(O)C(O)=S < CC(O)(S)C=O < O[C@@H]1C[C@]1(O)S
0.0, 1.7 ± 0.4, 7.5 ± 0.4, 30.2 ± 0.4

CCC(=N)[O-] < C/C=C(/N)[O-] < C=C([O-])NC < C/C=C(\[NH-])O < [CH2-]CC(N)=O
0.0, 16.2 ± 0.3, 22.5 ± 0.4, 29.4 ± 0.3, 36.8 ± 0.4

NC1=C(Cl)C(F)C1 < C=C(N)/C(Cl)=C/F < NC1(F)CC=C1Cl < CC(F)C(Cl)=C=N
0.0, 1.1 ± 0.5, 1.7 ± 0.5, 7.8 ± 0.5

C=C1CN[Si@@H](C)[C@H](P(C)N)C1 < C[SiH]1NCC2(C)CC1P2(C)=N < C=CC[C@H]([Si@H](C)N=C)P(C)N < C=C1CC=P(C)(N)[SiH](C)NC1 < C#CC[C@H]([Si@H](C)NC)P(C)N
0.0, 5.2 ± 0.8, 22.3 ± 0.8, 30.3 ± 0.8, 32.2 ± 0.8

CC(=N)[C@@]1(F)S[C@@H]1N < CC(=N)C(F)(S)C=N < C[C@@]1(N)N=C[C@]1(F)S < C=C1N[C@@H](N)[C@]1(F)S
0.0, 3.2 ± 0.6, 11.1 ± 0.6, 14.4 ± 0.6

C=C(C)C1(C)CCNBO1 < C=C(C)[C@@]1(C)C[C@@H](N)BO1 < C=C(C)/C(C)=C\C(N)BO < C=C(C)C(=C)CC(N)BO < BOC(C)(CC=N)C(=C)C
0.0, 32.4 ± 0.7, 41.3 ± 0.7, 42.2 ± 0.7, 53.5 ± 0.7

NC1=CCCOC1(O)Cl < N/C(=C/CCO)C(=O)Cl < C=C/C=C(/N)C(O)(O)Cl < [NH2+]=C1CCCOC1([O-])Cl
0.0, 6.5 ± 0.6, 12.1 ± 0.6, 17.8 ± 0.6